Loss of acetaldehyde, calculated (gas phase, no zero-point energy; products apart; closed-shell steps only)

reaction energy, barrier in kJ/mol
CCOC(=C=S)C#N>>CC=O.N#CC#CS  47 ± 2  212 ± 3
C=C(CC)CC(C)O>>C=C(C)CC.CC=O  61 ± 1  187 ± 1
C=COC(C)(C)NC>>C=C(C)NC.CC=O  25 ± 2  153 ± 2
C=COC(C)(C)NC>>CC=O.CN=C(C)C  15 ± 2  116 ± 2
CC/C=C1\C[C@H]1[C@H](C)O>>CC=O.CCC=C1CC1  62 ± 2  355 ± 2
CCO/N=C(/C=O)CO>>CC=O.N=C(C=O)CO  -71 ± 3  252 ± 9
CNC[C@](C)(OC)O[C@@H](C)O>>CC=O.CNCC(C)(O)OC  35 ± 3  213 ± 3
C=COC(C)(N)NN>>CC(=N)NN.CC=O  -17 ± 2  82 ± 2
CC(=O)N(CO)C(C)C>>CC(C)=NCO.CC=O  149 ± 3  373 ± 3
CC(=O)N(CO)C(C)C>>CC(C)/N=C\O.CC=O  126 ± 3  374 ± 3